Calculated reaction path (electronic energies, gas phase; ±3 kJ/mol)

CC#C/C=N\C(=O)CC → CCC1=NC=C=C(C)O1 (ring closure (ring of 6))

Start (Å)
C -0.02 -1.80 -0.57
C -0.12 -0.58 -1.45
O 0.81 -0.05 -2.00
N -1.45 -0.13 -1.65
C -1.90 0.81 -0.93
C 1.40 -2.31 -0.44
C -1.18 1.46 0.12
C -0.55 2.01 1.00
C 0.22 2.67 2.04
H -0.45 -1.53 0.40
H -0.69 -2.56 -0.99
H -2.92 1.15 -1.11
H 1.43 -3.18 0.22
H 1.80 -2.60 -1.41
H 2.05 -1.54 -0.03
H -0.07 2.30 3.02
H 0.05 3.75 2.02
H 1.28 2.49 1.90

Saddle point (Å), 134 kJ/mol above the start
C -0.22 -1.99 -0.37
C -0.59 -0.54 -0.23
O 0.24 0.24 0.30
N -1.83 -0.20 -0.67
C -2.21 1.06 -0.56
C 1.28 -2.24 -0.45
C -1.46 2.14 -0.03
C -0.27 1.89 0.42
C 0.89 2.52 1.07
H -0.65 -2.49 0.50
H -0.75 -2.38 -1.23
H -3.23 1.23 -0.91
H 1.47 -3.31 -0.49
H 1.70 -1.78 -1.34
H 1.79 -1.84 0.42
H 0.93 2.24 2.12
H 0.78 3.60 1.00
H 1.81 2.20 0.59

Product (Å), 86 kJ/mol from the start
C -0.22 -1.94 -0.28
C -0.74 -0.54 -0.22
O -0.15 0.17 0.79
N -1.64 -0.09 -1.02
C -2.16 1.14 -0.60
C 1.24 -1.99 -0.72
C -1.40 2.02 0.10
C -0.26 1.55 0.66
C 0.93 2.27 1.15
H -0.33 -2.38 0.72
H -0.86 -2.49 -0.96
H -3.21 1.29 -0.84
H 1.58 -3.02 -0.74
H 1.35 -1.57 -1.72
H 1.87 -1.44 -0.03
H 1.01 2.18 2.24
H 0.83 3.32 0.90
H 1.84 1.86 0.72

Changing bonds at start, saddle and product (Å; atoms numbered as listed): O3-C8 3.89, 1.74, 1.39